Calculated reactions, lowest barriers found (gas phase, no zero-point energy; reactants and products apart)

Start: CSC1(O)SC1=O
- CSC(=O)C(=O)S: reaction energy -26.7 ± 0.5 kcal/mol, barrier 4.0 ± 0.5 kcal/mol
- CSC(=O)C(O)=S: reaction energy -24.8 ± 0.5 kcal/mol, barrier 5.1 ± 0.5 kcal/mol
- CSC(O)=S.[C-]#[O+]: reaction energy -17.4 ± 0.5 kcal/mol, barrier 20.1 ± 0.5 kcal/mol
- CSC(=S)C(=O)O: reaction energy -30.9 ± 0.5 kcal/mol, barrier 37.4 ± 0.5 kcal/mol
- CSC(=O)S.[C-]#[O+]: reaction energy -22.4 ± 0.5 kcal/mol, barrier 47.3 ± 0.5 kcal/mol

Start: CN1NC[SiH2]1.NOCCCO
- CNN(C)[SiH2]OCCCON: reaction energy -54.6 ± 0.8 kcal/mol, barrier 18.6 ± 0.8 kcal/mol

Start: C=C=C(CCO)SC
- C=CC(=C)SC.C=O: reaction energy 7.1 ± 0.6 kcal/mol, barrier 37.7 ± 0.6 kcal/mol
- C=S.CC#CCCO: reaction energy 25.3 ± 0.6 kcal/mol, barrier 43.6 ± 0.6 kcal/mol
- CSC1=C(C)OCC1: reaction energy -27.5 ± 0.6 kcal/mol, barrier 57.7 ± 0.6 kcal/mol
- C=C1OCCC1SC: reaction energy -22.8 ± 0.6 kcal/mol, barrier 63.7 ± 0.6 kcal/mol
- C=C(C)C(=S)CCO: reaction energy -18.1 ± 0.6 kcal/mol, barrier 73.0 ± 0.6 kcal/mol

Start: CN1CC(O)=CSN1
- C=C(O)C=S.CN=N: reaction energy 13.3 ± 0.6 kcal/mol, barrier 38.1 ± 0.6 kcal/mol
- CN1CC(O)=CS1=N: reaction energy 5.2 ± 0.6 kcal/mol, barrier 49.3 ± 2.1 kcal/mol
- CN1CC(=O)CSN1: reaction energy -8.9 ± 0.6 kcal/mol, barrier 61.6 ± 0.6 kcal/mol
- CN(N)CC(=O)C=S: reaction energy 1.8 ± 0.6 kcal/mol, barrier 62.0 ± 0.6 kcal/mol
- CC(O)(C=S)CN=N: reaction energy -2.7 ± 0.6 kcal/mol, barrier 67.1 ± 0.6 kcal/mol
- CN(C)NSC=C=O: reaction energy 11.2 ± 0.6 kcal/mol, barrier 95.5 ± 0.6 kcal/mol